[1,3] hydrogen shift, calculated (electronic energies, gas phase; closed-shell steps only)

barrier, reaction energy in eV
CC(=O)N[C@@H]1C[C@H]1CCO → C/C(O)=N\[C@@H]1C[C@H]1CCO: 2.24 ± 0.03, 0.78 ± 0.03
NC[C@@H]1C[C@H]1c1ccc(C(F)(F)F)cc1 → [NH3+]C[C-]1CC1c1ccc(C(F)(F)F)cc1: 3.09 ± 0.05, 3.00 ± 0.05
CC(=O)C[C@@H]1C[C@H]1Cl → C=C(O)C[C@@H]1C[C@H]1Cl: 2.98 ± 0.03, 0.47 ± 0.02
CC(C)C(N)C[N+](=O)[O-] → CC(C)C(N)/C=[N+](\[O-])O: 2.94 ± 0.03, 0.56 ± 0.03
CS(=O)(=O)[C@@H]1C[C@@H]1O → C=S(=O)(O)C1CC1O: 2.86 ± 0.02, 2.12 ± 0.02
CC(=O)CC(C)N → C/C(O)=C/C(C)N: 3.23 ± 0.02, 0.30 ± 0.02